Computed reactions and their energies (gas phase, no zero-point energy; relative to separate molecules; machine-learned potential, ±0.7 kcal/mol)

reactant: C=P(C)(C)C.[N-]=[N+]=C[SiH3]
product: C[P+](C)(C)C/N=N\C=[SiH3-]
reaction energy: -2.2 kcal/mol

reactant: C=P(C)(C)C.[N-]=[N+]=C[SiH3]
product: CP1(C)(C)CN=NC1[SiH3]
reaction energy: -8.4 kcal/mol

reactant: C=P(C)(C)C.[N-]=[N+]=C[SiH3]
product: CP1(C)(C)CC([SiH3])N=N1
reaction energy: -25.6 kcal/mol